Computed activation energies (gas phase, no zero-point energy; relative to the pair in contact; closed-shell steps only)

FC1=CCC1.[Br-]

| product | barrier (kcal/mol) | kind |
|---|---|---|
| BrC1=CCC1.[F-] | 48.8 ± 0.5 | substitution at carbon |
| [CH-]=C(F)CCBr | 49.1 ± 0.5 |  |
| F/[C-]=C/CCBr | 51.5 ± 0.4 |  |
| [CH2-]C/C(F)=C\Br | 86.5 ± 2.1 |  |


CP(C)C1=CCC1.[Br-]

| product | barrier (kcal/mol) | kind |
|---|---|---|
| CP(C)/[C-]=C/CCBr | 47.0 ± 0.6 |  |
| CP(C)Br.[C-]1=CCC1 | 86.4 ± 0.6 | substitution at phosphorus |


N#CCC1=CCC1.[Br-]

| product | barrier (kcal/mol) | kind |
|---|---|---|
| BrCC1=CCC1.[C-]#N | 52.1 ± 0.6 | substitution at carbon |
| [CH2-]C/C(=C/Br)CC#N | 78.1 ± 0.6 |  |
| N#CC/[C-]=C/CCBr | 85.7 ± 2.1 |  |
| [CH-]=C(CC#N)CCBr | 87.7 ± 2.1 |  |


FC(F)(F)OC1=CCC1.[Br-]

| product | barrier (kcal/mol) | kind |
|---|---|---|
| BrC1=CCC1.[O-]C(F)(F)F | 40.1 ± 0.7 | substitution at carbon |
| C#CCCBr.[O-]C(F)(F)F | 47.1 ± 0.7 |  |
| FC(F)(F)O/[C-]=C/CCBr | 48.3 ± 0.7 |  |


OCCC1=CCC1.[Br-]

| product | barrier (kcal/mol) | kind |
|---|---|---|
| BrCCC1=CCC1.[OH-] | 61.7 ± 0.6 | substitution at carbon |
| OCC/[C-]=C/CCBr | 88.6 ± 2.1 |  |


ClC1=CCC1.[Br-]

| product | barrier (kcal/mol) | kind |
|---|---|---|
| BrC1=CCC1.[Cl-] | 39.5 ± 0.5 | substitution at carbon |
| C#CCCBr.[Cl-] | 45.4 ± 0.5 |  |
| Cl/[C-]=C/CCBr | 45.8 ± 0.4 |  |